Hydrogen shift, calculated (gas phase, electronic energies; closed-shell steps only; from a machine-learned potential, ±0.6 kcal/mol)

(reaction energy, barrier; kcal/mol)
CC[C@]1(CO)C[C@H](C)O1>>CC[C@]1(CO)[CH-][C@H](C)[OH+]1  88.8  95.7
CCC1=C(CN)NCN1>>CCC1=C(CN)[NH2+]C[N-]1  28.5  61.6
CN1C=C(Cl)N=C(Cl)C1>>C[N+]1=CC(Cl)N=C(Cl)[CH-]1  7.3  40.9
C[C@]1(N)CC[C@H](Cl)N1>>C[C@]1(N)[CH-]C[C@H](Cl)[NH2+]1  71.8  82.7
C=C1CC=NN1C>>C=C1C=C[N-][NH+]1C  29.4  63.2
C[C@]1(N)CC[C@H](Cl)N1>>C[C@]1(N)C[CH-][C@H](Cl)[NH2+]1  71.2  80.5
O=C1CNCC1=O>>O=C1C=[NH+]CC1[O-]  49.4  60.3
C[C@H]1[C@H](Cl)CNN1C>>CC1C(Cl)[CH-]N[NH+]1C  71.1  74.0
C[C@H](Br)N1CNNC[C@H]1C>>CC(Br)[NH+]1CNN[CH-]C1C  81.3  84.6
C/N=C1\NCPN1>>C/N=C1\[N-]CP[NH2+]1  37.5  74.5